Lowest calculated barriers found (gas phase, electronic energies; relative to separate molecules; products apart, ions in contact; closed-shell steps only; from a machine-learned potential)

CC(=N)NCCl.CC1(NS)NO1
→ C[C@@](N)(NCCl)N(S)[C@]1(C)NO1: reaction energy -12 ± 4 kJ/mol, Ea = 158 ± 4 kJ/mol
→ C.CC1(N(S)C(=N)NCCl)NO1: reaction energy 15 ± 4 kJ/mol, Ea = 439 ± 4 kJ/mol

OC1NC=C1P.S[Si@@H]1O[C@@H]1Cl
→ O[C@H]1N[C@H]2[Si@@H](S)O[C@H](Cl)[C@@]12P: reaction energy -262 ± 3 kJ/mol, Ea = 118 ± 4 kJ/mol
→ O[C@H]1NC=C1PO[Si@@H](S)CCl: reaction energy -276 ± 3 kJ/mol, Ea = 174 ± 3 kJ/mol

NSC(=O)OCS
→ C=S.NSC(=O)O: reaction energy 75 ± 2 kJ/mol, Ea = 128 ± 2 kJ/mol
→ C=O.NSC(=O)S: reaction energy 97 ± 2 kJ/mol, Ea = 259 ± 2 kJ/mol
→ O=COC[S-].[NH2+]=S: reaction energy 227 ± 9 kJ/mol, Ea = 306 ± 9 kJ/mol

C/C(=N/CCl)C1=CC1
→ CC(/N=C\Cl)=C1CC1: reaction energy -72 ± 2 kJ/mol, Ea = 137 ± 2 kJ/mol
→ CC=C=C(C)/N=C/Cl: reaction energy -84 ± 2 kJ/mol, Ea = 172 ± 3 kJ/mol
→ C=C/C=C(C)/N=C\Cl: reaction energy -150 ± 2 kJ/mol, Ea = 199 ± 2 kJ/mol
→ C=C(NCCl)C1=CC1: reaction energy -5 ± 2 kJ/mol, Ea = 270 ± 2 kJ/mol
→ CC(NCCl)=C1C=C1: reaction energy 42 ± 2 kJ/mol, Ea = 307 ± 3 kJ/mol

C=C1[C@@H](C)C[C@H]2CC[Si@@H]12
→ C=C.C=C1[SiH]=CCC1C: reaction energy 205 ± 3 kJ/mol, Ea = 344 ± 9 kJ/mol

C[C@@H]1N[C@]1(N)Br
→ CC1NC1=[NH2+].[Br-]: reaction energy 52 ± 2 kJ/mol, Ea = 91 ± 2 kJ/mol
→ CC(N)C(=N)Br: reaction energy -74 ± 2 kJ/mol, Ea = 201 ± 2 kJ/mol
→ C[C@@]1(Br)N[C@@H]1N: reaction energy 6 ± 2 kJ/mol, Ea = 355 ± 2 kJ/mol

C=C(CCN)C1CC1
→ C=C(C)C1CC1.C=N: reaction energy 90 ± 2 kJ/mol, Ea = 204 ± 2 kJ/mol
→ NCCC1=CCCC1: reaction energy -100 ± 2 kJ/mol, Ea = 231 ± 9 kJ/mol
→ C=C/C=C(\C)CCN: reaction energy -41 ± 2 kJ/mol, Ea = 271 ± 9 kJ/mol
→ C=CCC(=C)CCN: reaction energy -21 ± 2 kJ/mol, Ea = 272 ± 9 kJ/mol
→ C=C1CCNC1CC: reaction energy -76 ± 2 kJ/mol, Ea = 364 ± 9 kJ/mol
→ C1CC(C2CC2)CN1: reaction energy -32 ± 2 kJ/mol, Ea = 420 ± 2 kJ/mol

COCN(C#[NH+])CC1CCC1
→ C=O.CN(C#[NH+])CC1CCC1: reaction energy 11 ± 3 kJ/mol, Ea = 301 ± 3 kJ/mol